Isomers, calculated energies in kJ/mol (electronic energies, gas phase; best shapes found; machine-learned potential, ±2 kJ/mol)

O=C1CC=CNC1 < OC1=CNC=CC1 < [O-]C1=C[NH+]=CCC1 < O[C@]12C=NC[C@H]1C2 < OC1=CC[C@H]2N[C@@H]12 < C/C=C\NC=C=O
0, 28, 63, 80, 94, 132

COC(=O)CC(=O)F < O=C1CC(O)(F)CO1 < COC(=O)/C=C(\O)F < CO/C(O)=C/C(=O)F < COC(=O)/C=C(/O)F
0, 6, 31, 32, 81

N=C[C@H]1C[C@H](Cl)[C@@H]1Cl < NC(/C=C/Cl)/C=C/Cl < NC[C@H]1C=C(Cl)[C@@H]1Cl < N[C@@H]1[C@H]2[C@H](Cl)[C@H](Cl)[C@@H]12
0, 22, 37, 72

C=C1C(=C)[C@](O)(OC)C[C@H]1C < C=C1OC(CCC)(OC)C1=C < C#CC(=C)C(O)(CCC)OC
0, 90, 126

C/C=C(\N)C(=O)Cl < CCC(=N)C(=O)Cl < N=C1CCC1(O)Cl < CCC1=NC1(O)Cl
0, 9, 88, 148

NCC1(N=O)C=CCC(F)=N1 < NC[C@]12N=C(F)C=C[C@H]1N2O < O=N[C@]12CN[C@H]1CCC(F)=N2
0, 14, 35

C=C(NN)C(=N)O < NCC(=C=O)NN < NNC1=C(O)NC1
0, 90, 137

N#CCCC(=O)F < O=C1CCC(F)=N1 < N#CC/C=C(/O)F < N=C=CCC(=O)F < N=C1CC1C(=O)F < C=C=NC1(F)CO1
0, 19, 101, 111, 160, 276

C=N[C@H](C)[C@@H](P)CCl < CCNCC(=P)CCl < C[C@H]1NC[C@]1(P)CCl
0, 12, 24

CC1(F)N2CCN1CC2 < FC1CN2CCN1CC2 < C=C(F)N1CCNCC1 < C/C(F)=N/CCN1CC1
0, 12, 24, 87